[1,5] hydrogen shift: 9 computed examples (gas phase, no zero-point energy; closed-shell steps only; ±0.6 kcal/mol)

barrier, reaction energy in kcal/mol
C=N/C(C)=C(\O)C=O | C=NC(=C)/C(O)=C\O | 41.1 | +13.1
C=C/C(S)=C(/C)CN | C/C=C(S)\C(C)=C\N | 36.2 | -7.5
C=CC1C(Cl)=C1C(=C)C(N)=O | C=CC1=C(Cl)C/1=C(/C)C(N)=O | 62.8 | -0.4
C=CC/C(C=S)=C(\C)S | C=CC/C(=C/S)C(C)=S | 3.5 | 0.0
CC/C(N=O)=C(\C)NC | CCC(=N/O)/C(C)=N/C | 0.7 | -6.6
N#CC(O)C1=NNC=C=C1 | N#CC(O)C1=CC#CNN1 | 88.8 | +43.3
CC(N)(C#CC1=CC1)CF | CC(N)(C=C=C1C=C1)CF | 83.0 | +8.1
C=C(/C=C(\C)C(C)Cl)OC | C=C(/C=C(\C)OC)C(C)Cl | 40.4 | +0.6
C=C=N/C=C(\C)F | C=C/N=C\C(=C)F | 38.9 | -1.1